Calculated reactions (electronic energies, gas phase; closed-shell steps only; machine-learned potential)

reactant: COCC#CC=S
product: C=C=CC=S.C=O
barrier: 192 ± 2 kJ/mol

reactant: COCC#CC=S
product: COC=C=C=CS
barrier: 200 ± 2 kJ/mol

reactant: COCC#CC=S
product: C=[O+]CC=C=C[S-]
barrier: 205 ± 9 kJ/mol

reactant: COCC#CC=S
product: C=C=C=C=S.CO
barrier: 275 ± 2 kJ/mol

reactant: COCC#CC=S
product: C=C=C(C=S)OC
barrier: 277 ± 2 kJ/mol


reactant: Clc1ccc([SiH2]CC2CC2)cc1
product: C=CCC[SiH2]c1ccc(Cl)cc1
barrier: 293 ± 9 kJ/mol

reactant: Clc1ccc([SiH2]CC2CC2)cc1
product: C=C(C)C[SiH2]c1ccc(Cl)cc1
barrier: 297 ± 9 kJ/mol

reactant: Clc1ccc([SiH2]CC2CC2)cc1
product: CC[C@@H]1C[Si@H]1c1ccc(Cl)cc1
barrier: 317 ± 4 kJ/mol

reactant: Clc1ccc([SiH2]CC2CC2)cc1
product: ClC1=C[C@@H]2[C@H](C=C1)[Si@@H]2CC1CC1
barrier: 401 ± 4 kJ/mol


reactant: NC(=O)[SiH2]CB(O)O
product: NC1(O)OB(O)C[SiH2]1
barrier: 171 ± 2 kJ/mol

reactant: NC(=O)[SiH2]CB(O)O
product: N=C(O)[SiH2]CB(O)O
barrier: 220 ± 2 kJ/mol

reactant: NC(=O)[SiH2]CB(O)O
product: N/C(O)=[SiH]/CB(O)O
barrier: 274 ± 2 kJ/mol


reactant: C[N+](C)=CC(CN)C(C)(C)C
product: CN(C)CC(C=[NH2+])C(C)(C)C
barrier: 169 ± 3 kJ/mol

reactant: C[N+](C)=CC(CN)C(C)(C)C
product: CN(C)/C=[NH+]/CCC(C)(C)C
barrier: 435 ± 3 kJ/mol


reactant: C=CCCC(C)N
product: C[C@@H]1CC[C@@H](C)N1
barrier: 227 ± 2 kJ/mol

reactant: C=CCCC(C)N
product: C=C(C)N.C=CC
barrier: 234 ± 9 kJ/mol

reactant: C=CCCC(C)N
product: CC1CCCCN1
barrier: 268 ± 2 kJ/mol

reactant: C=CCCC(C)N
product: C=CC/C=C/C.N
barrier: 312 ± 2 kJ/mol

reactant: C=CCCC(C)N
product: C.C=CCCC=N
barrier: 361 ± 9 kJ/mol

reactant: C=CCCC(C)N
product: C=CCC.CC=N
barrier: 429 ± 2 kJ/mol


reactant: COC(C)(C)SC=C=N
product: C=C(C)OC.N=CC=S
barrier: 221 ± 3 kJ/mol

reactant: COC(C)(C)SC=C=N
product: COC(C)(C)SC1C=N1
barrier: 275 ± 3 kJ/mol